Easiest reactions found, calculated (electronic energies, gas phase; products apart)

# C=CC1([SiH2]C)C=CCN=C1C

| product | reaction energy (kJ/mol) | barrier (kJ/mol) | kind |
|---|---|---|---|
| C=Cc1cccnc1C.C[SiH3] | -14 ± 3 | 153 ± 3 |  |
| C=C/C=C(/C=C)[SiH2]C.CC#N | 70 ± 3 | 221 ± 3 | retro-[4+2] cycloaddition |
| C=C[C@]1([SiH2]C)[C@H]2CC=N[C@]21C | 38 ± 3 | 275 ± 3 |  |
| CC1=NCC=C[C@]12CC[Si@H]2C | -34 ± 3 | 287 ± 9 |  |
| C=C=NC/C=C\C(=C\C)[SiH2]C | 128 ± 3 | 298 ± 3 |  |
| C[SiH2]C12C=CCN=C1CCC2 | -71 ± 3 | 299 ± 9 |  |

---

# S=C=CC=C=CCl

| product | reaction energy (kJ/mol) | barrier (kJ/mol) | kind |
|---|---|---|---|
| C#C/C=C\C(=S)Cl | -23 ± 2 | 168 ± 2 | [1,5] shift of a group |
| S=C/C=C\C#CCl | -2 ± 2 | 200 ± 2 | [1,5] hydrogen shift |
| SC1=CC1C#CCl | 147 ± 2 | 235 ± 2 |  |
| SC#CC=C=CCl | 58 ± 2 | 239 ± 2 |  |